Isomers by computed energy, kcal/mol (electronic energies, gas phase; best shapes found; from a machine-learned potential, ±0.6 kcal/mol)

| isomer | energy |
|---|---|
| CC(F)=C=CC(=O)F | 0 |
| CC1(F)C(=O)C=C1F | 3 |
| C=C(F)/C(F)=C\C=O | 3 |
| C/C(F)=C(/F)C=C=O | 5 |
| C=C(F)C1(F)C=C1O | 38 |